Computed activation energies (gas phase, electronic energies; ±2 kJ/mol)

O=C1O[CH2:4][S:3][CH2:2]C1=[CH2:1] → O=C(O[CH:4]=[S:3])C([CH3:1])=[CH2:2] (rearrangement): broken C2–S3, C4–H5; formed C1–H5; Ea = 230 kJ/mol

C1OC(=[O:2])C(=[CH2:1])CS1 → C1OC2=C(CS1)[CH2:1][O:2]2 (ring closure (ring of 4)): formed C1–O2; Ea = 256 kJ/mol

C=C1CS[CH2:1][O:2][C:3]1=O → C=C(CS[CH:1]=[O:2])[CH:3]=O (rearrangement): broken C1–H4, O2–C3; formed C3–H4; Ea = 285 kJ/mol